Calculated reactions, lowest barriers found (gas phase, electronic energies; products apart; closed-shell steps only)

{
  "reactant": "C=C(CC)[C@H](O)[C@@H](N)F",
  "reactions_kcal_mol": [
    {
      "product": "C=C(CC)C(O)C=N.F",
      "reaction_energy": 17.7,
      "barrier": 45.6,
      "error": 0.7,
      "type": "loss of hydrogen fluoride"
    },
    {
      "product": "C=C(CC)[C-](O)C([NH3+])F",
      "reaction_energy": 70.9,
      "barrier": 80.9,
      "error": 0.6,
      "type": "[1,3] hydrogen shift"
    },
    {
      "product": "CC1([C@H](O)[C@@H](N)F)CC1",
      "reaction_energy": 5.0,
      "barrier": 83.2,
      "error": 2.1
    },
    {
      "product": "C=C(/C=C(/N)F)CC.O",
      "reaction_energy": 12.3,
      "barrier": 83.7,
      "error": 0.7,
      "type": "loss of water"
    },
    {
      "product": "CC[C@H]1CN[C@@H](F)[C@H]1O",
      "reaction_energy": -9.4,
      "barrier": 84.4,
      "error": 0.7
    }
  ]
}

{
  "reactant": "C/N=C(/CN(O)CN)SC=N",
  "reactions_kcal_mol": [
    {
      "product": "C=N[C@]1(CN(O)CN)S[C@@H]1N",
      "reaction_energy": 0.4,
      "barrier": 40.9,
      "error": 0.8
    },
    {
      "product": "C#N.C/N=C(\\S)CN(O)CN",
      "reaction_energy": 5.2,
      "barrier": 60.3,
      "error": 0.8,
      "type": "loss of hydrogen cyanide"
    },
    {
      "product": "CN/C(=C/N(O)CN)SC=N",
      "reaction_energy": 3.8,
      "barrier": 60.7,
      "error": 0.8,
      "type": "[1,3] hydrogen shift"
    },
    {
      "product": "C=N.C=NC(=S)CN(O)CN",
      "reaction_energy": 24.6,
      "barrier": 61.2,
      "error": 0.8
    },
    {
      "product": "C/N=C(/C=N/CN)SC=N.O",
      "reaction_energy": -23.8,
      "barrier": 61.3,
      "error": 0.8,
      "type": "loss of water"
    },
    {
      "product": "C/N=C(/CN=O)SC=N.CN",
      "reaction_energy": 28.9,
      "barrier": 101.8,
      "error": 0.9,
      "type": "loss of methylamine"
    }
  ]
}

{
  "reactant": "CC[C@]1(O)C[C@H](C)[C@@H]1O",
  "reactions_kcal_mol": [
    {
      "product": "C/C=C1\\C[C@H](C)[C@@H]1O.O",
      "reaction_energy": 13.8,
      "barrier": 73.4,
      "error": 0.4,
      "type": "loss of water"
    },
    {
      "product": "CCC(=O)C(O)C(C)C",
      "reaction_energy": -19.8,
      "barrier": 73.8,
      "error": 0.4
    },
    {
      "product": "CCCC(O)(C=O)CC",
      "reaction_energy": -11.0,
      "barrier": 78.2,
      "error": 0.4
    },
    {
      "product": "CC[C@H](O)C[C@H](C)C=O",
      "reaction_energy": -12.0,
      "barrier": 79.3,
      "error": 0.4
    }
  ]
}